Loss of hydrogen fluoride, calculated (electronic energies, gas phase; closed-shell steps only; machine-learned potential, ±3 kJ/mol)

(barrier; kJ/mol)
CCC[C@@H](N)[C@H](S)C(=O)F>>CCC[C@H]1NC(=O)[C@H]1S.F  178
C[C@@]1(S)C(N)=C(O)N[C@H]1F>>CC1(S)C=NC(O)=C1N.F  199
CCC(=C=O)C(C)F>>C=CC(=C=O)CC.F  222
C=C(S)[C@@H](C)C[C@H](C)F>>C=C(S)C(C)/C=C/C.F  255
CCC[C@@H](N)[C@H](S)C(=O)F>>CCCC(N)C(S)=C=O.F  261
C/C(CCF)=C(\C)C(N)O>>C=C/C(C)=C(/C)C(N)O.F  270
CC(C)[C@@H](F)[C@H](C)F>>C/C=C(\F)C(C)C.F  273
C=C(O)N=C=C(C)F>>C=C=C=NC(=C)O.F  313
C[C@@]1(C(O)=S)C[C@H]1F>>CC1(C(O)=S)C=C1.F  353